Calculated reactions (electronic energies, gas phase; relative to separate molecules; closed-shell steps only)

# N[C@H]1CCN[C@H](N)C1=O
1. N=C[C@]1(O)CCN[C@@H]1N; barrier 49 ± 1 kcal/mol
2. N=CC(=O)C(N)CCN; barrier 55 ± 1 kcal/mol
3. N[C@H]1CCN2[C@H](N)[C@@]12O; barrier 56 ± 1 kcal/mol
4. NC1=C(O)C(N)CCN1; barrier 79 ± 1 kcal/mol


# C/C=C/C(=O)/N=C(\O)CC
1. C/C=C/C(O)=N/C(=O)CC; barrier 3 ± 1 kcal/mol


# Cc1nc[nH]c1N.O=C=C1N2CN12
1. C[C@]12N=CN[C@@]1(N)C(=O)C21N2CN21; barrier 3 ± 1 kcal/mol
2. CC1(C(=O)C2N3CN23)N=CNC1=N; barrier 21 ± 1 kcal/mol


# C#C/C=C1\CN1.C/C=N/CC#N
1. C/C=N/CC1=NC=C=CC12CN2; barrier 39 ± 1 kcal/mol


# C[C@H]1N(C)C[C@@H](Cl)C1(C)C
1. CC1[NH+](C)C=CC1(C)C.[Cl-]; barrier 58 ± 1 kcal/mol
2. C=CC(C)(C)C(Cl)CNC; barrier 70 ± 1 kcal/mol
3. C=N[C@H](C)C(C)(C)[C@@H](C)Cl; barrier 85 ± 2 kcal/mol
4. C=C(C)C(C)N(C)CCCl; barrier 104 ± 1 kcal/mol


# CO[C@](C)(O)[C@@]1(N)[BH2-][OH+]O1
1. BO.COC(C)(O)C(N)=O; barrier 24 ± 2 kcal/mol
2. C.COC(=O)C1(N)[BH2-][OH+]O1; barrier 83 ± 1 kcal/mol